Lowest calculated barriers found (gas phase, electronic energies; products apart; closed-shell steps only; from a machine-learned potential)

{"reactant": "CP(C)/N=C/C=C/C1CC1", "reactions_kcal_mol": [{"product": "C=C/C=C\\C/C=N/P(C)C", "barrier": 59.1, "reaction_energy": -3.2, "error": 2.1}, {"product": "C=CC/C=C/C=N/P(C)C", "barrier": 60.8, "reaction_energy": -3.6, "error": 2.1}, {"product": "CP(C)NC=C=CC1CC1", "barrier": 68.1, "reaction_energy": 19.6, "error": 0.7, "type": "[1,3] hydrogen shift"}]}

---

{"reactant": "C=C/C=N/CC#N", "reactions_kcal_mol": [{"product": "[C-]#[N+]C/C=C\\N=C", "barrier": 59.1, "reaction_energy": 24.5, "error": 0.5, "type": "[2,5] sigmatropic shift"}, {"product": "C=C=N.C=CC#N", "barrier": 59.8, "reaction_energy": 26.6, "error": 0.5}, {"product": "C=CC1=NC[C]N1", "barrier": 73.9, "reaction_energy": 26.4, "error": 0.5}, {"product": "C/C=C\\N=C\\C#N", "barrier": 75.1, "reaction_energy": 0.9, "error": 0.5, "type": "[1,5] hydrogen shift"}, {"product": "C=C=CNCC#N", "barrier": 76.0, "reaction_energy": 21.4, "error": 0.5, "type": "[1,3] hydrogen shift"}, {"product": "C=N/C=C\\CC#N", "barrier": 77.0, "reaction_energy": 1.3, "error": 0.5, "type": "[1,5] shift of a group"}, {"product": "C=C/C=N/C1C=N1", "barrier": 77.9, "reaction_energy": 39.1, "error": 2.1}, {"product": "C/C=C/N=C/C#N", "barrier": 87.0, "reaction_energy": 0.9, "error": 0.5, "type": "[1,5] hydrogen shift"}, {"product": "C=N/C=C/CC#N", "barrier": 90.7, "reaction_energy": 1.4, "error": 0.5, "type": "[1,5] shift of a group"}, {"product": "C=CC1=NCC1=N", "barrier": 99.5, "reaction_energy": 18.9, "error": 0.5}]}

---

{"reactant": "C=CC/C=C/C=N/C=C", "reactions_kcal_mol": [{"product": "C=CCC1C=CN=CC1", "barrier": 52.7, "reaction_energy": -14.7, "error": 2.2, "type": "ring closure (ring of 6)"}, {"product": "C=C/N=C/[C@@H]1C[C@@H]1C=C", "barrier": 59.0, "reaction_energy": 7.8, "error": 0.6}]}

---

{"reactant": "C=C/C=N\\CC", "reactions_kcal_mol": [{"product": "C/C=C\\N=C\\C", "barrier": 35.2, "reaction_energy": -6.6, "error": 0.4, "type": "[1,5] hydrogen shift"}, {"product": "C/C=C\\N=C/C", "barrier": 36.6, "reaction_energy": -3.2, "error": 0.4, "type": "[1,5] hydrogen shift"}, {"product": "C=N/C=C\\CC", "barrier": 68.9, "reaction_energy": -0.5, "error": 0.5, "type": "[1,5] shift of a group"}, {"product": "C1=NCCCC1", "barrier": 95.5, "reaction_energy": -19.1, "error": 0.5}]}

---

{"reactant": "C=C/C=N\\NC(C)=O", "reactions_kcal_mol": [{"product": "C/C=C\\N=N\\C(C)=O", "barrier": 39.5, "reaction_energy": 9.9, "error": 0.6, "type": "[1,5] hydrogen shift"}]}

---

{"reactant": "CC(=O)O/N=C/C=C/C1CO1", "reactions_kcal_mol": [{"product": "CC(=O)O.N#C/C=C/C1CO1", "barrier": 42.4, "reaction_energy": -31.9, "error": 0.8, "type": "loss of acetic acid"}, {"product": "CC(=O)/[N+]([O-])=C\\C=C\\C1CO1", "barrier": 43.8, "reaction_energy": 18.0, "error": 0.8, "type": "[1,2] shift of a group"}, {"product": "CC(=O)O/N=C/C/C=C\\C=O", "barrier": 58.7, "reaction_energy": -18.3, "error": 2.1}, {"product": "CC(=O)/C=C/C=N/OC(C)=O", "barrier": 64.1, "reaction_energy": -29.1, "error": 2.2}, {"product": "CC(=O)ON/C=C\\C=C1\\CO1", "barrier": 75.9, "reaction_energy": 15.9, "error": 0.8, "type": "[1,5] hydrogen shift"}, {"product": "CC(=O)O/N=C/C=C=CCO", "barrier": 77.2, "reaction_energy": 1.9, "error": 0.8}]}

---

{"reactant": "O/N=C\\C=C\\c1ccccc1", "reactions_kcal_mol": [{"product": "O=N/C=C\\Cc1ccccc1", "barrier": 41.4, "reaction_energy": 19.6, "error": 0.8, "type": "[1,5] hydrogen shift"}]}

---

{"reactant": "N=C/C=C/F", "reactions_kcal_mol": [{"product": "FC1C=CN1", "barrier": 41.6, "reaction_energy": 17.7, "error": 0.4, "type": "ring closure (ring of 4)"}, {"product": "N/C=C\\[C]F", "barrier": 49.6, "reaction_energy": 40.7, "error": 0.4, "type": "[1,4] hydrogen shift"}, {"product": "FCC1C=N1", "barrier": 74.7, "reaction_energy": 26.7, "error": 2.0}, {"product": "N=C=CCF", "barrier": 77.1, "reaction_energy": 8.0, "error": 0.3, "type": "[1,3] hydrogen shift"}, {"product": "C#CC=N.F", "barrier": 82.4, "reaction_energy": 28.3, "error": 0.4, "type": "loss of hydrogen fluoride"}, {"product": "C#N.C=CF", "barrier": 103.3, "reaction_energy": 11.9, "error": 0.4, "type": "loss of hydrogen cyanide"}, {"product": "N#C/C=C/F.[H][H]", "barrier": 104.6, "reaction_energy": 18.8, "error": 0.4, "type": "loss of hydrogen"}]}

---

{"reactant": "C=C/N=C\\C=C\\C1CC1", "reactions_kcal_mol": [{"product": "C1=CC(C2CC2)CC=N1", "barrier": 29.0, "reaction_energy": -18.1, "error": 0.6, "type": "ring closure (ring of 6)"}]}

---

{"reactant": "C=C/C=N\\O", "reactions_kcal_mol": [{"product": "C/C=C\\N=O", "barrier": 38.9, "reaction_energy": 13.6, "error": 0.3, "type": "[1,5] hydrogen shift"}, {"product": "C=C/C=[NH+]\\[O-]", "barrier": 57.1, "reaction_energy": 8.8, "error": 0.4, "type": "[1,2] hydrogen shift"}, {"product": "ON1C=CC1", "barrier": 70.2, "reaction_energy": 27.2, "error": 2.0, "type": "ring closure (ring of 4)"}, {"product": "C=CC(=N)O", "barrier": 92.9, "reaction_energy": -39.5, "error": 0.3}]}

---

{"reactant": "CC(=O)/N=C/C=C\\N", "reactions_kcal_mol": [{"product": "CC(=O)N/C=C\\C=N", "barrier": 6.0, "reaction_energy": -5.3, "error": 0.6, "type": "[1,5] hydrogen shift"}]}

---

{"reactant": "C=CC/C=C/C=N/C(C)C", "reactions_kcal_mol": [{"product": "C=C[C@@H]1C[C@@H]1/C=N/C(C)C", "barrier": 62.1, "reaction_energy": 8.0, "error": 0.7}]}